Computed reactions, easiest found (gas phase, no zero-point energy; products apart; closed-shell steps only; from a machine-learned potential)

reactant: BP(N)CC(N)(N)NCC
product: BP(N)CC(=N)N.CCN
barrier: 53 ± 1 kcal/mol
reaction energy: 9 ± 1 kcal/mol

reactant: BP(N)CC(N)(N)NCC
product: BP(N)CC(=N)NCC.N
barrier: 53 ± 1 kcal/mol
reaction energy: 4 ± 1 kcal/mol

reactant: BP(N)CC(N)(N)NCC
product: BP(N)C/C(N)=N\CC.N
barrier: 60 ± 1 kcal/mol
reaction energy: 7 ± 1 kcal/mol

reactant: C=C(Cl)[C@@H]1S[C@H](N)O[Si@@H]1N
product: C=C(Cl)[C@H](S)[Si@@H](N)OC=N
barrier: 46 ± 1 kcal/mol
reaction energy: 8 ± 1 kcal/mol

reactant: C=C(Cl)[C@@H]1S[C@H](N)O[Si@@H]1N
product: C=C=CS[C@H](N)O[Si@H](N)Cl
barrier: 50 ± 1 kcal/mol
reaction energy: 1 ± 1 kcal/mol

reactant: C=C(Cl)[C@@H]1S[C@H](N)O[Si@@H]1N
product: C/C(Cl)=C/SC(N)O[SiH]=N
barrier: 56 ± 1 kcal/mol
reaction energy: 44 ± 1 kcal/mol

reactant: O=C=NC#CNC(O)Br
product: N=C=CN=C=O.O=CBr
barrier: 34 ± 1 kcal/mol
reaction energy: -4 ± 1 kcal/mol

reactant: O=C=NC#CNC(O)Br
product: NC#CN=C=O.O=CBr
barrier: 44 ± 1 kcal/mol
reaction energy: 9 ± 1 kcal/mol

reactant: O=C=NC#CNC(O)Br
product: O=C=N/C=[C-]/[NH+]=C(\O)Br
barrier: 58 ± 1 kcal/mol
reaction energy: 19 ± 1 kcal/mol

reactant: O=C=NC#CNC(O)Br
product: O.O=C=NC#C/N=C\Br
barrier: 58 ± 1 kcal/mol
reaction energy: 11 ± 1 kcal/mol

reactant: BC(=C=O)CC
product: O=C=C1BCC1.[H][H]
barrier: 59 ± 1 kcal/mol
reaction energy: 37 ± 1 kcal/mol

reactant: BC(=C=O)CC
product: BC#CO.C=C
barrier: 72 ± 1 kcal/mol
reaction energy: 62 ± 1 kcal/mol

reactant: BC(=C=O)CC
product: CCC1=C(O)B1
barrier: 73 ± 1 kcal/mol
reaction energy: 14 ± 1 kcal/mol

reactant: BC(=C=O)CC
product: B/C(C=O)=C\C
barrier: 73 ± 1 kcal/mol
reaction energy: 13 ± 1 kcal/mol

reactant: BC(=C=O)CC
product: BC1CCC1=O
barrier: 92 ± 1 kcal/mol
reaction energy: 17 ± 1 kcal/mol

reactant: BC(=C=O)CC
product: BC1=C(O)CC1
barrier: 93 ± 1 kcal/mol
reaction energy: 23 ± 1 kcal/mol

reactant: BC(=C=O)CC
product: BC=C=O.C=C
barrier: 94 ± 1 kcal/mol
reaction energy: 25 ± 1 kcal/mol

reactant: NPC1=NC(N)C1
product: C=C(/N=C/N)PN
barrier: 25 ± 1 kcal/mol
reaction energy: -12 ± 1 kcal/mol

reactant: NPC1=NC(N)C1
product: C=C(/N=C\N)PN
barrier: 43 ± 1 kcal/mol
reaction energy: -10 ± 1 kcal/mol

reactant: NPC1=NC(N)C1
product: C=CN.N#CPN
barrier: 48 ± 1 kcal/mol
reaction energy: -2 ± 1 kcal/mol

reactant: NPC1=NC(N)C1
product: N/P=C1\CC(N)N1
barrier: 52 ± 1 kcal/mol
reaction energy: 3 ± 1 kcal/mol

reactant: NPC1=NC(N)C1
product: N=CCC(=N)PN
barrier: 70 ± 1 kcal/mol
reaction energy: -9 ± 1 kcal/mol

reactant: C=NOC(C)C#CC
product: CC=C=C(C)CN=O
barrier: 39 ± 1 kcal/mol
reaction energy: 6 ± 1 kcal/mol

reactant: C=NOC(C)C#CC
product: C=N.CC#CC(C)=O
barrier: 56 ± 2 kcal/mol
reaction energy: -21 ± 1 kcal/mol

reactant: C=NOC(C)C#CC
product: C=CC#CC.CN=O
barrier: 59 ± 1 kcal/mol
reaction energy: 28 ± 1 kcal/mol

reactant: C=NOC(C)C#CC
product: CC1=C=C(C)ONC1
barrier: 63 ± 1 kcal/mol
reaction energy: 17 ± 1 kcal/mol

reactant: C#CCC(C=C)OCC=C
product: C#CC/C=C\C.C=CC=O
barrier: 48 ± 1 kcal/mol
reaction energy: 2 ± 1 kcal/mol

reactant: C=CCOCC=C
product: C=CC.C=CC=O
barrier: 44 ± 1 kcal/mol
reaction energy: -1 ± 1 kcal/mol

reactant: C=CCOCC=C
product: C1=COCCCC1
barrier: 46 ± 1 kcal/mol
reaction energy: -23 ± 1 kcal/mol

reactant: C=CCOCC=C
product: C=C1CCCOC1
barrier: 59 ± 2 kcal/mol
reaction energy: -24 ± 1 kcal/mol

reactant: C=CCOCC=C
product: C=C1COCC1C
barrier: 59 ± 2 kcal/mol
reaction energy: -22 ± 1 kcal/mol

reactant: C=CCOCC=C
product: C=CCC=C.C=O
barrier: 73 ± 2 kcal/mol
reaction energy: 9 ± 1 kcal/mol

reactant: C=CCOCC=C
product: C=C=C.C=CCO
barrier: 81 ± 1 kcal/mol
reaction energy: 25 ± 1 kcal/mol

reactant: C=CC(Cl)OC/C=C/c1ccncc1
product: C=CC(Cl)O/C=C/Cc1ccncc1
barrier: 74 ± 1 kcal/mol
reaction energy: 1 ± 1 kcal/mol

reactant: C=CC(Cl)OC/C=C/c1ccncc1
product: Cl/C=C/COC/C=C/c1ccncc1
barrier: 78 ± 2 kcal/mol
reaction energy: 4 ± 1 kcal/mol

reactant: C=CC(OC/C=C/CCl)B(O)O
product: C/C=C\B(O)O.O=C/C=C/CCl
barrier: 47 ± 1 kcal/mol
reaction energy: -1 ± 1 kcal/mol

reactant: C=CCOC(F)C=C
product: C=CC.C=CC(=O)F
barrier: 43 ± 1 kcal/mol
reaction energy: -10 ± 1 kcal/mol

reactant: C=CCOC(F)C=C
product: FC1CCCC=CO1
barrier: 46 ± 1 kcal/mol
reaction energy: -21 ± 1 kcal/mol

reactant: C=CCOC(F)C=C
product: C=CC=O.C=CCF
barrier: 57 ± 1 kcal/mol
reaction energy: 11 ± 1 kcal/mol

reactant: C=CCOC(F)C=C
product: C=C=COCC=C.F
barrier: 64 ± 1 kcal/mol
reaction energy: 31 ± 1 kcal/mol

reactant: C=CCOC(F)C=C
product: F[C@@H]1OC[C@H]2CC[C@H]21
barrier: 74 ± 1 kcal/mol
reaction energy: -20 ± 1 kcal/mol

reactant: C=CCOC(C=C)CC
product: C/C=C/CC.C=CC=O
barrier: 44 ± 1 kcal/mol
reaction energy: 1 ± 1 kcal/mol

reactant: C=CCOC(C=C)CC
product: C=CC.C=CC(=O)CC
barrier: 45 ± 1 kcal/mol
reaction energy: -3 ± 1 kcal/mol

reactant: C=CCOC(C=C)CC
product: C=C/C=C/C.C=CCO
barrier: 72 ± 1 kcal/mol
reaction energy: 12 ± 1 kcal/mol

reactant: C=CCOC(C=C)CC
product: C=C=C.C=CC(O)CC
barrier: 81 ± 1 kcal/mol
reaction energy: 25 ± 1 kcal/mol

reactant: C=CCOC(C=C)CC
product: C=C1CO[C@@H](CC)[C@@H]1C
barrier: 90 ± 1 kcal/mol
reaction energy: -23 ± 1 kcal/mol

reactant: C=CCOC(C=C)CC
product: C=CC1CCCCCO1
barrier: 99 ± 1 kcal/mol
reaction energy: -16 ± 1 kcal/mol